Substituent effects on [R]CC=N[OH2+] ([1,2] hydrogen shift), calculated (electronic energies, gas phase; lowest routes found; machine-learned potential)

R = oxiranyl: [OH2+]/N=C/CC1CO1 → O/[NH+]=C/CC1CO1

| R | barrier (kcal/mol) | reaction energy (kcal/mol) |
|---|---|---|
| carboxymethyl | 1.5 ± 0.6 | -29.1 ± 0.6 |
| methylsulfonyl | 7.9 ± 0.6 | -28.5 ± 0.6 |
| oxiranyl | 11.3 ± 0.5 | -29.4 ± 0.5 |
| methoxymethyl | 13.2 ± 0.5 | -30.4 ± 0.5 |
| carboxy | 14.6 ± 0.5 | -30.9 ± 0.5 |
| hydroxymethyl | 16.1 ± 0.4 | -29.5 ± 0.4 |
| formyl | 17.4 ± 0.5 | -29.6 ± 0.5 |
| nitro | 17.4 ± 0.5 | -26.7 ± 0.5 |
| methoxycarbonyl | 22.4 ± 0.6 | -31.9 ± 0.6 |
| trimethylsilyl | 31.6 ± 0.6 | -27.5 ± 0.6 |
| methoxy | 33.4 ± 0.5 | -31.0 ± 0.5 |
| phenoxy | 33.7 ± 0.8 | -30.3 ± 0.8 |
| H | 34.2 ± 0.3 | -24.8 ± 0.3 |
| cyclobutyl | 34.4 ± 0.6 | -24.4 ± 0.6 |
| isopropyl | 34.5 ± 0.5 | -24.3 ± 0.5 |
| 4-fluorophenyl | 34.5 ± 0.8 | -26.7 ± 0.8 |
| cyclopropyl | 34.6 ± 0.5 | -26.2 ± 0.5 |
| 4-(trifluoromethyl)phenyl | 34.9 ± 1.0 | -26.5 ± 1.0 |
| methyl | 35.0 ± 0.3 | -23.6 ± 0.4 |
| fluoro | 35.1 ± 0.3 | -27.2 ± 0.4 |
| propynyl | 35.2 ± 0.5 | -27.2 ± 0.5 |
| benzyl | 35.2 ± 0.9 | -24.7 ± 0.8 |
| carbamoyl | 35.2 ± 0.5 | -33.5 ± 0.5 |
| amino | 35.4 ± 0.3 | -31.6 ± 0.4 |
| acetyl | 35.5 ± 0.5 | -30.7 ± 0.5 |
| trifluoromethoxy | 36.4 ± 0.6 | -27.1 ± 0.6 |
| trifluoromethyl | 36.8 ± 0.6 | -21.8 ± 0.6 |
| 2-hydroxyethyl | 38.2 ± 0.5 | -31.5 ± 0.5 |